[1,4] hydrogen shift, calculated (electronic energies, gas phase; closed-shell steps only; from a machine-learned potential)

barrier, reaction energy in eV
- COC(=C=S)CC=O → C=[O+]/C(=C/[S-])CC=O: 1.69 ± 0.03, 1.05 ± 0.09
- CC(=C=CO)SN → C[C-](/C=C\O)[S+]=N: 1.38 ± 0.02, -0.34 ± 0.02
- O=C1CCC/C1=N\O → O=C1CCC=C1[N-][OH2+]: 2.78 ± 0.02, 2.55 ± 0.03
- C=NC#C[C@@H](C)[C@@H]1OB1C → C=[NH+][C-]=C=C(C)C1OB1C: 3.44 ± 0.03, 1.49 ± 0.03
- C=CC/C=C/SCC → C=CCC/C=[S+]/[CH-]C: 3.39 ± 0.09, 1.42 ± 0.02
- CC(C)=C(CO)NN → CC(C)/C(CO)=[NH+]/[NH-]: 2.96 ± 0.02, 0.36 ± 0.02
- O=C=C1C(C2CC2)=NNC1S → O=CC1=C(C2CC2)N=[NH+]C1[S-]: 1.84 ± 0.10, 0.85 ± 0.03
- C=CSC(=O)C(F)S → C=C[SH+]C(=O)C(F)[S-]: 2.15 ± 0.02, 1.86 ± 0.02
- C=C1C=NNC=C1O → Cc1cn[nH+]cc1[O-]: 1.23 ± 0.02, -0.58 ± 0.02
- C=C(SC)SC(C)Br → [CH2-]/[S+]=C(\C)SC(C)Br: 2.31 ± 0.03, 1.27 ± 0.02